Calculated reaction energies (gas phase, electronic energies; products apart, ions in contact; ±3 kJ/mol)

Start: O[C@@H]1C[C@H](Cl)CO1
→ O=CCC(Cl)CO: ΔE = 24 kJ/mol
→ CC(Cl)COC=O: ΔE = -29 kJ/mol
Start: O=C([O-])CC[N+](=O)[O-]
→ O=C(O)CC=[N+]([O-])[O-]: ΔE = 47 kJ/mol
→ C=CC(=O)[O-].O=NO: ΔE = 10 kJ/mol
→ O=[N+]([O-])C/C=C(\[O-])O: ΔE = 80 kJ/mol
→ O=NOCCC(=O)[O-]: ΔE = 30 kJ/mol
→ O=C([O-])C/C=[N+](\[O-])O: ΔE = 64 kJ/mol
Start: C=N/C(=N\CC)OC
→ C/C=N/C(=N\C)OC: ΔE = -20 kJ/mol
→ C=N/C(=[NH+]\[CH-]C)OC: ΔE = 161 kJ/mol
→ COC1=NCCCN1: ΔE = -97 kJ/mol
Start: C=CCC[SiH](C)/C=C/N
→ C[Si@@H]1CC=CC[C@@H]1CN: ΔE = -44 kJ/mol
→ C=CC.C=[Si](C)/C=C/N: ΔE = 159 kJ/mol
→ C=CCC[SiH](C)CC=N: ΔE = 4 kJ/mol
Start: CC[C@@H](F)O[C@]12CCN1N2
→ CCC(F)OC(=N)CC=N: ΔE = -201 kJ/mol
→ CCC(F)OC1=NNCC1: ΔE = -152 kJ/mol
→ CC[C@@H](F)O[C@]1(N)CC=N1: ΔE = -135 kJ/mol
Start: O=C([O-])CCc1ccncc1
→ O=C(O)CC=C1C=C[N-]C=C1: ΔE = 75 kJ/mol
→ [O-]/C(O)=C\Cc1ccncc1: ΔE = 90 kJ/mol
→ C=C.O=C([O-])c1ccncc1: ΔE = 73 kJ/mol
→ [O-]C1=CC[C@@H]2C=CN=C[C@H]2O1: ΔE = 220 kJ/mol